Isomers by computed energy, eV (gas phase, electronic energies; best shapes found; ±0.03 eV)

[BH3-][SH+]Cc1ccc(C#N)cc1 < N#CC1=CC2[BH2-][SH+]CC2=CC1 < N#CC1C=CC2([BH2-][SH+]C2)C=C1 < [BH3-][S+]1CC12C=CC(C#N)=CC2
0.00, 0.25, 0.96, 1.17

C=C/C(N)=C(\CC)SC < C/C=C(N)\C(=C/C)SC < C/C=C(SC)/C(N)=C\C
0.00, 0.02, 0.04

CC#CCC(=O)N(C)CCCO < CC#C/C=C(/O)N(C)CCCO < CC1=C=CC(N(C)CCCO)O1
0.00, 0.98, 2.69

C=C(C)CN(C)C(=O)CS(C)(=O)=O < C=C(C)CN(C)/C(O)=C/S(C)(=O)=O < C=C1COC(CS(C)(=O)=O)N(C)C1 < C=C(C)CN(C)C(=O)CS(=C)(=O)O
0.00, 0.58, 0.98, 1.85

CC#CCN(C)C(=O)CCC(=O)O < CC#CCN(C)/C(O)=C/CC(=O)O < CC#CC[NH+](C)/C([O-])=C/CC(=O)O
0.00, 1.01, 1.63

CN(C)C(=O)CC(F)(F)F < C/N=C(\CC(F)(F)F)OC < CN(C)C(=O)C(F)C(F)F < CN(C)/C(O)=C/C(F)(F)F < C[NH+](C)/C([O-])=C/C(F)(F)F
0.00, 0.71, 0.75, 0.82, 1.47